Easiest reactions found, calculated (gas phase, electronic energies; relative to separate molecules; products apart, ions in contact; closed-shell steps only)

C=CCCN=C=[S+]COC
- C=CCCN(C)C#[S+].C=O: barrier 66 ± 1 kcal/mol; ΔE = 2 ± 1 kcal/mol


C=C1COCN1.COC1=C(Cl)C1
- CO[C@]1(CC2=NCOC2)C[C@@H]1Cl: barrier 13 ± 1 kcal/mol; ΔE = -60 ± 1 kcal/mol


C[C@H]1CC[C@H]1/C=C/S
- C=CCC/C=C/CS: barrier 50 ± 1 kcal/mol; ΔE = -2 ± 1 kcal/mol


CNC(=O)CCl.C[C@]1(S)O[C@H]1Cl
- CN[C@@](O)(CCl)S[C@@]1(C)O[C@H]1Cl: barrier 30 ± 1 kcal/mol; ΔE = 6 ± 1 kcal/mol


CO/C=C\[N+](=O)[O-].F
- CO/C=C\F.O=NO: barrier 59 ± 1 kcal/mol; ΔE = 6 ± 1 kcal/mol


O=C(F)C#CC1(F)CC1
- O=C1C(F)=C1C1(F)CC1: barrier 58 ± 1 kcal/mol; ΔE = 23 ± 1 kcal/mol
- FC1=C=C=C(F)OCC1: barrier 72 ± 2 kcal/mol; ΔE = 38 ± 1 kcal/mol
- O=C(F)C(F)=C=C1CC1: barrier 73 ± 1 kcal/mol; ΔE = 6 ± 1 kcal/mol
- OC(F)=C=C1[C@H]2C[C@@]12F: barrier 77 ± 1 kcal/mol; ΔE = 50 ± 1 kcal/mol
- F.O=C(F)C#CC1=CC1: barrier 79 ± 1 kcal/mol; ΔE = 33 ± 1 kcal/mol
- C=CC(F)=C=CC(=O)F: barrier 93 ± 2 kcal/mol; ΔE = -12 ± 1 kcal/mol


C[C@]12CNN[C@H]1CNN2
- CC1(CNN)C=CNN1: barrier 76 ± 1 kcal/mol; ΔE = 13 ± 1 kcal/mol
- CC12C[NH2+]N[C-]1CNN2: barrier 82 ± 1 kcal/mol; ΔE = 74 ± 1 kcal/mol
- CC(=N)C1CNCNN1: barrier 94 ± 1 kcal/mol; ΔE = -13 ± 1 kcal/mol
- C.C1NNC2CNN=C12: barrier 97 ± 2 kcal/mol; ΔE = 16 ± 1 kcal/mol


C/N=C(O)\N=C(/C)OCO
- C/N=C(/O)NC(C)=O.C=O: barrier 20 ± 1 kcal/mol; ΔE = 9 ± 1 kcal/mol
- C/N=C(O)\N=C(/C)O.C=O: barrier 56 ± 1 kcal/mol; ΔE = 17 ± 1 kcal/mol


CC/C(O)=C(/Cl)C=O
- C/C=C(O)/C(Cl)=C\O: barrier 34 ± 1 kcal/mol; ΔE = 11 ± 1 kcal/mol
- C/C=C(O)\C(Cl)=C/O: barrier 36 ± 1 kcal/mol; ΔE = 15 ± 1 kcal/mol
- CCC1(O)OC=C1Cl: barrier 45 ± 1 kcal/mol; ΔE = 27 ± 1 kcal/mol
- O/C=C(/Cl)C1(O)CC1: barrier 66 ± 1 kcal/mol; ΔE = 26 ± 1 kcal/mol
- C[C@H]1OC=C(Cl)[C@H]1O: barrier 76 ± 1 kcal/mol; ΔE = 9 ± 1 kcal/mol
- C=C(O)/C(Cl)=C\OC: barrier 83 ± 1 kcal/mol; ΔE = 26 ± 1 kcal/mol
- CC.O=C=C(Cl)C=O: barrier 90 ± 1 kcal/mol; ΔE = 28 ± 1 kcal/mol


C/C=C(C)\C(C)=C\[SiH](C)Cl
- CC1=C(C)[C@@H](C)[C@H]1[Si@@H](C)Cl: barrier 45 ± 1 kcal/mol; ΔE = 4 ± 1 kcal/mol
- C=C[C@]1(C)[C@@H](C)[C@H]1[Si@@H](C)Cl: barrier 67 ± 2 kcal/mol; ΔE = 10 ± 1 kcal/mol


BO.C=C[N+](=O)[O-]
- CC(BO)[N+](=O)[O-]: barrier 13 ± 1 kcal/mol; ΔE = -40 ± 1 kcal/mol
- C/C=[N+](/[O-])OBO: barrier 18 ± 1 kcal/mol; ΔE = -53 ± 1 kcal/mol
- O=[N+]([O-])CCBO: barrier 19 ± 1 kcal/mol; ΔE = -39 ± 1 kcal/mol
- C=C[NH+]([O-])OBO: barrier 28 ± 1 kcal/mol; ΔE = -31 ± 1 kcal/mol
- C=C.O=NOBO: barrier 36 ± 1 kcal/mol; ΔE = -40 ± 1 kcal/mol
- C/C=[N+](\[O-])OBO: barrier 37 ± 1 kcal/mol; ΔE = -55 ± 1 kcal/mol
- [O-]/[N+](O)=C/CBO: barrier 45 ± 1 kcal/mol; ΔE = -24 ± 1 kcal/mol
- BOC=C.O=NO: barrier 59 ± 1 kcal/mol; ΔE = 2 ± 1 kcal/mol
- O.O=[N+]1C=C[BH2-]O1: barrier 65 ± 1 kcal/mol; ΔE = 6 ± 1 kcal/mol


CN1[C@H]2S[C@]21C
- C/N=C(\C)C=S: barrier 7 ± 1 kcal/mol; ΔE = -38 ± 1 kcal/mol
- C/N=C/C(C)=S: barrier 9 ± 1 kcal/mol; ΔE = -41 ± 1 kcal/mol